Loss of acetylene, calculated reaction energy and barrier (gas phase, no zero-point energy; products apart; closed-shell steps only; ±3 kJ/mol)

reaction energy, barrier in kJ/mol
C=CC1(F)SN=CC1=C → C#C.Cc1cnsc1F: 105, 275
C=CC(C)(N)/C(N)=C/C → C#C.CC/C(N)=C(\C)N: 163, 278
C=CC(F)C(=C)F → C#C.C/C(F)=C\F: 167, 314
C#C[C@H]1N[C@@H]2C[C@H]12 → C#C.C1=N[C@@H]2C[C@H]12: 119, 347
C=CC(C#N)(CC)CCF → C#C.CCC(=C=N)CCF: 266, 349